Computed reactions and their energies (gas phase, no zero-point energy; reactants and products apart; closed-shell steps only; from a machine-learned potential)

reaction, reaction energy (kcal/mol)
C/N=N\C(C(C)C)N(C)C >> C=N/N=C/N(C)C.CCC  -2.8 ± 0.7
C1=C[SiH2]NN=1.O=C=C1C2=CC12 >> O=C=C1C2=C[C@@]12[C@H]1C=NN[SiH2]1  -79.9 ± 0.8
CC=C=CNC=N >> CC=C=C/N=C/N  -0.5 ± 0.5
CC=C=CNC=N >> C/C=C\C=N\C=N  -13.4 ± 0.5
CC=C=CNC=N >> C#N.CC=C=CN  15.7 ± 0.5
CC=C=CNC=N >> CCc1c[nH]cn1  -45.8 ± 0.5
CCC(C)(O)CN=C=O >> CCC1(C)CN=C(O)O1  -0.9 ± 0.6
CCC(C)(O)CN=C=O >> C/C=C(\C)CN=C=O.O  15.2 ± 0.6
CCC(C)(O)CN=C=O >> CC.CC(=O)CN=C=O  10.9 ± 0.6
CCC(C)(O)CN=C=O >> C.CCC(=O)CN=C=O  8.4 ± 0.6
CCC(C)(O)CN=C=O >> C[C@@H]1C(=O)NC[C@]1(C)O  -12.0 ± 0.6
CCC(C)(O)CN=C=O >> CCC1(O)CNC(=O)C1  -10.5 ± 0.6
CC#CN(CN=N)SSCO >> CC12[C]N(SSCO)CN1N2  2.0 ± 0.8
CC#CN(CN=N)SSCO >> CC#CN(C)SSCO.N#N  -54.1 ± 0.8
c1cnoc1 >> N=C=CC=O  -2.5 ± 0.3
c1cnoc1 >> [C-]#[N+]OC=C  63.0 ± 0.3